Calculated start, saddle point and product (gas phase, electronic energies; ±0.8 kcal/mol)

S=C=C1SNC1=S → N=C1SC(=S)C1=S ([3,3] sigmatropic shift)

Start (Å)
S 2.234 0.612 2.527
C 1.084 0.438 1.515
C 0.126 0.274 0.627
S -1.536 0.879 0.463
N -1.315 -0.286 -0.834
C 0.031 -0.509 -0.616
S 1.107 -1.341 -1.501
H -1.689 -0.164 -1.764

Saddle point (Å), 29.7 kcal/mol above the start
S 2.206 0.460 2.464
C 1.011 0.433 1.491
C 0.013 0.455 0.615
S -1.477 1.299 0.819
N -1.316 -0.459 -0.983
C -0.064 -0.341 -0.613
S 1.135 -1.178 -1.430
H -1.467 -0.765 -1.945

Product (Å), -20.1 kcal/mol from the start
S 2.319 0.693 1.872
C 1.213 0.208 0.818
C -0.239 0.537 0.632
S -1.218 1.514 1.439
N -1.491 -0.562 -1.238
C -0.460 -0.349 -0.556
S 1.262 -0.918 -0.555
H -1.345 -1.223 -1.995

Bond lengths, start to saddle to product (Å; atoms in order): S4–N5 1.76, 2.52, 3.40; C2–S7 3.50, 3.34, 1.78


C=CC(N/C=C/C(F)F)N(C)C → C=C/C=N/C=C/C(F)F.CNC (loss of dimethylamine)

Start (Å)
C 2.454 -1.427 0.624
C 1.159 -1.151 0.412
N 0.648 -0.402 -0.612
C -0.689 0.150 -0.573
C -1.383 -0.136 -1.873
C -2.459 -0.911 -1.976
C 2.896 -2.298 1.737
F 1.839 -2.734 2.477
F 3.713 -1.608 2.595
N -0.626 1.586 -0.311
C -1.944 2.202 -0.379
C -0.043 1.848 0.999
H 3.235 -1.034 -0.013
H 0.412 -1.569 1.074
H 1.300 0.128 -1.169
H -1.224 -0.379 0.233
H -0.933 0.308 -2.755
H -2.911 -1.129 -2.932
H -2.911 -1.355 -1.098
H 3.456 -3.178 1.423
H -1.843 3.266 -0.176
H -2.640 1.776 0.360
H -2.375 2.078 -1.367
H -0.663 1.442 1.813
H 0.041 2.924 1.139
H 0.950 1.414 1.074

Saddle point (Å), 43.3 kcal/mol above the start
C 2.633 -1.318 0.254
C 1.293 -1.179 0.203
N 0.615 -0.366 -0.660
C -0.773 -0.123 -0.366
C -1.691 -0.403 -1.508
C -2.880 -0.986 -1.359
C 3.307 -2.184 1.241
F 2.416 -2.813 2.062
F 4.126 -1.444 2.068
N -0.585 1.391 -0.114
C -1.472 2.341 -0.786
C -0.452 1.662 1.322
H 3.278 -0.786 -0.432
H 0.698 -1.769 0.899
H 0.507 1.045 -0.544
H -1.153 -0.586 0.550
H -1.305 -0.166 -2.492
H -3.502 -1.226 -2.209
H -3.251 -1.260 -0.380
H 3.946 -2.956 0.812
H -1.119 3.349 -0.581
H -2.494 2.235 -0.423
H -1.456 2.164 -1.856
H -1.415 1.558 1.821
H -0.076 2.673 1.462
H 0.262 0.953 1.739

Product (Å), 8.4 kcal/mol from the start
C 2.533 -1.160 0.020
C 1.206 -1.254 -0.105
N 0.606 -1.187 -1.365
C -0.678 -1.210 -1.363
C -1.431 -1.123 -2.600
C -2.770 -1.117 -2.604
C 3.226 -1.202 1.334
F 2.342 -1.136 2.365
F 4.056 -0.126 1.452
N -0.649 1.207 0.828
C -1.620 2.125 0.253
C -0.239 1.624 2.161
H 3.159 -1.054 -0.855
H 0.569 -1.356 0.769
H 0.167 1.178 0.230
H -1.245 -1.271 -0.431
H -0.859 -1.053 -3.515
H -3.334 -1.047 -3.521
H -3.325 -1.186 -1.678
H 3.834 -2.094 1.483
H -1.273 3.167 0.230
H -2.536 2.093 0.842
H -1.860 1.818 -0.764
H -1.094 1.557 2.834
H 0.136 2.655 2.196
H 0.538 0.958 2.530

Changing bonds at start, saddle and product (Å; atoms numbered as listed): N3–H15 1.01, 1.42, 2.89; C4–N10 1.46, 1.55, 3.26; N10–H15 2.56, 1.22, 1.01